Easiest reactions found, calculated (gas phase, electronic energies; reactants and products apart; closed-shell steps only; from a machine-learned potential)

{
 "reactant": "C=NC1=NOCC1=C=O",
 "reactions_ev": [
  {
   "product": "O=C=C1CON2CN=C12",
   "reaction_energy": 1.27,
   "barrier": 1.79,
   "error": 0.03,
   "type": "ring closure (ring of 4)"
  },
  {
   "product": "C=C1C(=O)[N+](=C)/C1=N/[O-]",
   "reaction_energy": 1.29,
   "barrier": 1.85,
   "error": 0.09,
   "type": "[3,4] sigmatropic shift"
  },
  {
   "product": "C=N/C(N=O)=C1/CC1=O",
   "reaction_energy": 2.36,
   "barrier": 2.73,
   "error": 0.09,
   "type": "[1,5] shift of a group"
  }
 ]
}

---

{
 "reactant": "C=CCC(C=C)O/C=C/N",
 "reactions_ev": [
  {
   "product": "C=CC/C=C\\CC(N)C=O",
   "reaction_energy": -0.74,
   "barrier": 1.28,
   "error": 0.03,
   "type": "[3,3] sigmatropic shift"
  },
  {
   "product": "C=CCC/C=C/O/C=C/N",
   "reaction_energy": -0.05,
   "barrier": 1.97,
   "error": 0.03,
   "type": "[3,3] sigmatropic shift"
  },
  {
   "product": "C=CCC1=CCC(N)CO1",
   "reaction_energy": -1.17,
   "barrier": 2.66,
   "error": 0.03
  },
  {
   "product": "C=CCC(C=C)OCC=N",
   "reaction_energy": -0.1,
   "barrier": 2.83,
   "error": 0.03,
   "type": "[1,3] hydrogen shift"
  },
  {
   "product": "N/C=C/OC1C=CCCC1",
   "reaction_energy": -1.0,
   "barrier": 2.94,
   "error": 0.03
  },
  {
   "product": "C=CC[C@]1(C=C)OC[C@@H]1N",
   "reaction_energy": -0.11,
   "barrier": 3.18,
   "error": 0.09
  }
 ]
}

---

{
 "reactant": "CC(F)C(O)=S.NC1=COC1=O",
 "reactions_ev": [
  {
   "product": "C[C@H](F)[C@@](O)(S)[C@@H]1OC(=O)C1=N",
   "reaction_energy": -1.2,
   "barrier": 0.59,
   "error": 0.04,
   "type": "addition"
  }
 ]
}

---

{
 "reactant": "C=CCC#CC(C)Cl",
 "reactions_ev": [
  {
   "product": "CC(Cl)=C=C1CC1C",
   "reaction_energy": 0.55,
   "barrier": 2.37,
   "error": 0.03
  },
  {
   "product": "C=C[C@H]1C=C1[C@@H](C)Cl",
   "reaction_energy": 0.7,
   "barrier": 3.03,
   "error": 0.02
  },
  {
   "product": "C#C.C=C=CC(C)Cl",
   "reaction_energy": 1.64,
   "barrier": 3.11,
   "error": 0.03,
   "type": "loss of acetylene"
  }
 ]
}

---

{
 "reactant": "CN1C=C(CN)CC1",
 "reactions_ev": [
  {
   "product": "C/N=C/C1(CN)CC1",
   "reaction_energy": 0.56,
   "barrier": 3.11,
   "error": 0.09,
   "type": "[1,3] shift of a group"
  },
  {
   "product": "CN1CCC2(CN2)C1",
   "reaction_energy": 0.63,
   "barrier": 3.69,
   "error": 0.02
  }
 ]
}

---

{
 "reactant": "C=C(C)C(C)/C(C)=C(/C)CC",
 "reactions_ev": [
  {
   "product": "C.C=C=C(C)/C(C)=C(/C)CC",
   "reaction_energy": 1.34,
   "barrier": 4.83,
   "error": 0.09,
   "type": "loss of methane"
  }
 ]
}